Calculated reactions, lowest barriers found (electronic energies, gas phase; products apart; closed-shell steps only)

reaction, barrier, reaction energy (eV)
C=CC(C)(F)C(=C)O>>C/C=C(/C)F.C=C=O  2.07 ± 0.03  0.56 ± 0.02
C=CC(C)(F)C(=C)O>>C=CC(C)(F)C(C)=O  2.64 ± 0.02  -0.53 ± 0.02
C=CC(C)(F)C(=C)O>>C=C1O[C@@H](C)[C@@]1(C)F  2.88 ± 0.02  0.19 ± 0.02
C=CC(C)(F)C(=C)O>>C=C=C(C)C(=C)O.F  3.02 ± 0.02  0.90 ± 0.02
C=CC(C)(F)C(=C)O>>CC1(F)CCCC1=O  3.06 ± 0.09  -1.20 ± 0.02
C=CC(C)(F)C(=C)O>>C=C=O.C=CC(C)F  4.14 ± 0.02  0.74 ± 0.02
OCCC(=S)CO>>C=C(S)CO.C=O  1.76 ± 0.02  1.07 ± 0.02
OCCC(=S)CO>>OCC1(S)CCO1  1.91 ± 0.02  0.41 ± 0.02
OCCC(=S)CO>>OCCC1(S)CO1  2.15 ± 0.02  0.70 ± 0.02
OCCC(=S)CO>>O/C=C(/S)CCO  2.61 ± 0.02  0.14 ± 0.02
OCCC(=S)CO>>C=O.CC(=S)CO  3.95 ± 0.02  0.81 ± 0.02
OCCC(=S)CO>>C=O.OCCC=S  4.40 ± 0.02  1.05 ± 0.02
CC1=C2COCC2=NC1>>CC1C=NC2=C1COC2  1.35 ± 0.03  0.28 ± 0.03
CC1=C2COCC2=NC1>>C=C1CNC2=C1COC2  3.77 ± 0.03  0.40 ± 0.03
C/N=N\C(C)(O)C=O>>C=N/N=C(/C)C=O.O  2.62 ± 0.02  -0.05 ± 0.03